Calculated reactions, lowest barriers found (electronic energies, gas phase; reactants and products apart; ±3 kJ/mol)

From CS/C=C(\C)N.CSN(N)CF

| product | reaction energy (kJ/mol) | barrier (kJ/mol) |
|---|---|---|
| CSCC(C)(N)NN(CF)SC | -67 | 199 |

---

From C=NC1=NC(=N)OC(C)(S)S1

| product | reaction energy (kJ/mol) | barrier (kJ/mol) |
|---|---|---|
| C=N/C(=N/C(N)=O)SC(C)=S | -37 | 92 |
| C=NC(=S)N=C=N.CC(=O)S | 76 | 140 |
| C=NC(=S)NC(=N)OC(C)=S | 1 | 168 |
| C=[NH+][C@@]12N=C([NH-])O[C@@](C)(S1)S2 | 176 | 201 |
| C=N/C(=N/C(=N)O)SC(C)=S | 29 | 203 |